Loss of nitrogen, calculated (electronic energies, gas phase; products apart; from a machine-learned potential)

barrier, reaction energy in kcal/mol
CS[C@]1(N=N)NCC[C@H]1C>>CS[C-]1[NH2+]CCC1C.N#N  19.8 ± 0.7  -0.1 ± 0.7
N=NC(CO)(SN)C(=N)N>>N#N.NSC(CO)=C(N)N  15.2 ± 0.7  -49.8 ± 0.7
C=C/C(N=N)=C(/C)N=S>>CC=C=C(C)N=S.N#N  23.7 ± 2.1  -39.6 ± 2.1
CC=C=C(C)N=N>>CC#CCC.N#N  13.6 ± 0.5  -52.2 ± 0.5